Substituent effects on [R]CC(Cl)CC=C (loss of hydrogen chloride), calculated (gas phase, no zero-point energy; products apart; closed-shell steps only; lowest routes found; ±0.6 kcal/mol)

R = trifluoromethoxy: C=CCC(Cl)COC(F)(F)F → C=CC/C=C/OC(F)(F)F.Cl

R,barrier / kcal/mol,reaction energy / kcal/mol
silyl,55.0,+18.8
methoxycarbonyl,56.9,+18.2
dimethylamino,57.6,+15.4
H,57.7,+21.9
trifluoromethoxy,63.6,+20.1